Easiest reactions found, calculated (gas phase, no zero-point energy; products apart; closed-shell steps only)

# COP(OC)OCC1CO1
→ COCC1COP(OC)O1: Ea = 59.9 ± 0.8 kcal/mol, ΔE -25.0 ± 0.7 kcal/mol
→ COP(OC)OCC(C)=O: Ea = 62.2 ± 2.1 kcal/mol, ΔE -28.6 ± 0.7 kcal/mol
→ COP(OC)O/C=C/CO: Ea = 66.7 ± 0.7 kcal/mol, ΔE -12.6 ± 0.7 kcal/mol
→ COP(OC)O/C=C\CO: Ea = 71.0 ± 0.7 kcal/mol, ΔE -12.7 ± 0.7 kcal/mol
→ C=O.COPOCC1CO1: Ea = 73.3 ± 0.8 kcal/mol, ΔE 41.2 ± 0.7 kcal/mol